Loss of hydrogen fluoride, calculated (gas phase, no zero-point energy; products apart; closed-shell steps only; ±0.6 kcal/mol)

barrier, reaction energy in kcal/mol
CCN(C)C(F)(S)C#N → CCN(C)C(=S)C#N.F: 25.2, -10.4
COOSCC(N)(F)OC → COOS/C=C(\N)OC.F: 33.5, 11.0
CCC1(F)CC=NN1C(C)C → C/C=C1/CC=NN1C(C)C.F: 39.0, 19.5
CC(NF)/C(O)=C/S → CC(=N)/C(O)=C/S.F: 46.4, -45.8
OSOCC(O)F → F.O=CCOSO: 47.6, 13.6
CC[C@H](C[C@H](C)F)[C@H](N)F → CC/C(=C\N)CC(C)F.F: 48.4, 16.4
O[C@H](F)[C@@]1(Cl)CCS1 → F.O=CC1(Cl)CCS1: 48.6, 11.3
CC/N=N\C(F)O[SiH3] → C/C=N/N=C/O[SiH3].F: 51.5, -9.4
CCC(F)ON(C)C → C/C=C/ON(C)C.F: 53.6, 21.6
CC1(F)CCCCC1 → C=C1CCCCC1.F: 55.7, 18.9
C=C1CC(C)(F)C(=S)O1 → C=C1CC(=C)C(=S)O1.F: 60.2, 12.2
O=P(O)(O)CC(F)F → F.O=P(O)(O)/C=C/F: 68.3, 21.0
CCC(C)C(F)=C=C=CBr → CCC(C)=C=C=C=CBr.F: 73.0, 16.8
CC(/C=N/O)=C\C(C)F → CC=C=C(C)/C=N/O.F: 76.4, 24.7
C[SiH2]/C(C)=C/CF → C=C/C(C)=[SiH]\C.F: 81.3, 25.5